Loss of carbon monoxide, calculated barrier and reaction energy (gas phase, electronic energies; products apart, ions in contact; closed-shell steps only)

(barrier, reaction energy; eV)
C=CC(=C=O)C(CC)CCF → CC=C=C(CC)CCF.[C-]#[O+]: 3.01 ± 0.03, +0.46 ± 0.03
N=C1C(=O)C2(Cl)CN12 → C=C(Cl)N=C=N.[C-]#[O+]: 1.91 ± 0.09, -1.07 ± 0.02
C[SiH]1C(=O)CCN=C1F → C[SiH]1CCN=C1F.[C-]#[O+]: 2.09 ± 0.03, -0.07 ± 0.03
O=C(Cl)C1(F)NO1 → O=C(F)NCl.[C-]#[O+]: 1.48 ± 0.02, -1.57 ± 0.02
C/[O+]=C/C(=O)O → COC=[OH+].[C-]#[O+]: 1.40 ± 0.01, -0.67 ± 0.01
C=C(C=O)C(CC)[SiH](C)C → C=CC(CC)[SiH](C)C.[C-]#[O+]: 3.97 ± 0.03, +0.28 ± 0.03
N=CC(=N)CC(=O)Cl → N=CC(=N)CCl.[C-]#[O+]: 3.79 ± 0.02, +0.57 ± 0.02